Easiest reactions found, calculated (gas phase, no zero-point energy; reactants and products apart; ±0.8 kcal/mol)

Reactions of BO.COC(=O)/C=C/CC(=O)O
1. COC(=O)C(BO)CCC(=O)O; ΔE = -36 kcal/mol   barrier 12 kcal/mol
2. COC(=O)CC(BO)CC(=O)O; ΔE = -36 kcal/mol   barrier 22 kcal/mol
3. CO/C(O)=C/C(BO)CC(=O)O; ΔE = -11 kcal/mol   barrier 50 kcal/mol
4. C.O=C(O)C/C=C/C(=O)OBO; ΔE = -51 kcal/mol   barrier 65 kcal/mol